Substitution at carbon: 6 computed examples (gas phase, electronic energies; relative to separate molecules; products in contact; closed-shell steps only)

(reaction energy, barrier; kcal/mol)
C=CN(C)C.COCCF>>COCCCC=[N+](C)C.[F-]  2.2 ± 0.7  73.5 ± 0.7
CC(=O)OC(=O)C[N+](=O)[O-].CO>>CO[N+](=O)CC(=O)OC(C)=O.[OH-]  66.5 ± 2.2  95.7 ± 0.9
CS(=O)(=O)CF.[N-]=[N+]=N>>CS(=O)[O-].N=[N+]=NCF  54.5 ± 2.1  77.5 ± 2.1
C#[N+][O-].N#CCCF>>C#[N+]OCCC#N.[F-]  53.5 ± 0.6  80.5 ± 0.6
CO.FCOC(F)(F)F>>C[OH+]CF.[O-]C(F)(F)F  45.2 ± 0.6  79.8 ± 0.6
C#[N+][O-].FCC(F)(F)F>>C#[N+]OCC(F)(F)F.[F-]  54.4 ± 0.6  83.3 ± 0.7